Addition, calculated (electronic energies, gas phase; relative to separate molecules; closed-shell steps only; from a machine-learned potential)

(barrier, reaction energy; kcal/mol)
C#C[SiH3].C=C1[C]N=CC1 | C#C[SiH2]C1N=CCC1=C | 0 ± 2 | -93 ± 2
FC(=S)N1C=C1.O=C=C=CC(=O)Cl | O=C(Cl)C#CC(=O)C1CN1C(F)=S | 16 ± 1 | -64 ± 1
NC(C=O)OO.ON1NN1NP | NC(OO)C(O)[N+]1(NP)[N-]N1O | 20 ± 1 | 9 ± 1
CC(N)NCP.S=C(Cl)ON1OS1 | CC(N)[NH2+]CPS[C-](Cl)ON1OS1 | 38 ± 1 | 22 ± 1
NCN=C=O.S=c1[nH][nH]scno1 | NCNC(=O)n1[nH]c(=S)oncs1 | 39 ± 1 | -21 ± 1
C=C(P)/C=C/S.CC(O)(O)P | C/C(P)=C\[C@H](S)O[C@@](C)(O)P | 42 ± 1 | -10 ± 1
C=C(P)/C=C/S.CC(O)(O)P | C[C@](O)(P)O[C@@](C)(P)/C=C/S | 51 ± 1 | -6 ± 1
CN.CS(=O)(=O)OCCCC#N | CNC(=N)CCCOS(C)(=O)=O | 54 ± 1 | -13 ± 1
Clc1nc[nH]n1.S=C1CCC=N1 | ClC1=NNCN1SC1=CCC=N1 | 55 ± 1 | 26 ± 1
CCOS(C)(=O)=O.c1cc[nH]c1 | C=S(=O)(OCC)OC1C=CNC1 | 66 ± 1 | 56 ± 1